Lowest calculated barriers found (gas phase, electronic energies; products apart; ±0.7 kcal/mol)

reaction, reaction energy, barrier (kcal/mol)
CCCC(CN)C(C)(C)Cl>>CCCC(CN)=C(C)C.Cl,17.9,50.6
CCCC(CN)C(C)(C)Cl>>C=N.CCCCC(C)(C)Cl,18.7,105.2
CCCC(CN)C(C)(C)Cl>>CC(C)Cl.CC/C=C/CN,21.5,108.1
CCCC(CN)C(C)(C)Cl>>C=C(C)Cl.CCCCCN,23.9,116.5